Calculated relative energies of isomers, kJ/mol (electronic energies, gas phase; best shapes found)

C[C@@H]1N[C@H](C)C(C)(C)N1  0
C/C=N/C(C)(C)C(C)N  38 ± 3
C=CNC(C)(C)C(C)N  56 ± 3

FCC1CCCCC1  0
FC1CCCCCC1  15 ± 2
C=CCCCCCF  94 ± 2

B=CC(=O)OC  0
BC(=C=O)OC  27 ± 2
COC1=C(O)B1  40 ± 2
B=C(C=O)OC  137 ± 2

N#CC(=O)S  0
N#CC(O)=S  3 ± 2
[C-]#[N+]C(O)=S  96 ± 2

C/C=C1/CC(C)(F)C(=O)C1=N  0
C/C=C(\C#N)CC(C)(F)C=O  6 ± 3
C=CC1=C[C@@](C)(F)[C@@H](O)C1=N  21 ± 3
C=C[C@@]1(C#N)C[C@](C)(F)CO1  33 ± 3
C=CC(=C=N)CC(C)(F)C=O  118 ± 3
C[C@@]1(F)CC2=CCO[C@@H]1C2=N  170 ± 3
C=C[C@@]1(C[C@](C)(F)C=O)C=N1  197 ± 3
C[C@@]1(F)CC2=CC[C@@H]1OC2=N  205 ± 3

C=C=C(C)CCC=N  0
C=C=C(C)/C=C/CN  11 ± 2
C=C=C(C)CC1CN1  68 ± 2
C=C=C(C)C/C=[NH+]/[CH2-]  163 ± 2

COC[C@@H](F)[C@@H](O)F  0
COCC(F)OCF  24 ± 2
COCC(F)COF  351 ± 2

C/C=C/C(CC)=C(C)C  0
CCC1=CC(C)C1(C)C  32 ± 2
CC1CC2(CC2)C1(C)C  54 ± 2

CCC(O)(O)CNC=N  0
CC[C@@]1(O)CN[C@H](N)O1  0
CCC(=O)ONCNC  163 ± 3
CCC1(O)CNCNO1  168 ± 3
C=NOC(O)(CC)CN  189 ± 3
CCC(=O)CNCNO  203 ± 3
CC/C(O)=C/NCNO  234 ± 3

C[C@@H]1CN[C@@]2(F)CC[C@]1(C)C2  0
C[C@@H]1C[C@]2(F)NC[C@@]1(C)[C@H]2C  6 ± 3
CCC1(F)CC(C)=C(C)CN1  12 ± 3
C=C(C)C(C)(CC)CC(=N)F  79 ± 3
CC/C(F)=N/CC(C)=C(C)C  82 ± 3
C=C(C)C(C)C/N=C(\F)CC  84 ± 3